Calculated reactions, lowest barriers found (gas phase, no zero-point energy; reactants and products apart; closed-shell steps only; ±3 kJ/mol)

Reactant: CC(=N)C(C)(O)C[S+]1[BH2-]C1
Product: CBSCC(C)(O)C(C)=N
Barrier: 224 kJ/mol
Reaction energy: -108 kJ/mol

Reactant: CC(=N)C(C)(O)C[S+]1[BH2-]C1
Product: CC(=N)C1(C)C[S+](C)[BH2-]O1
Barrier: 268 kJ/mol
Reaction energy: -109 kJ/mol

Reactant: CC(=N)C(C)(O)C[S+]1[BH2-]C1
Product: C=C(N)C(C)(O)C[S+]1[BH2-]C1
Barrier: 307 kJ/mol
Reaction energy: 23 kJ/mol

Reactant: CC(=N)C(C)(O)C[S+]1[BH2-]C1
Product: CC(=N)C(C)=O.C[S+]1[BH2-]C1
Barrier: 389 kJ/mol
Reaction energy: 49 kJ/mol

Reactant: CC(=N)C(C)(O)C[S+]1[BH2-]C1
Product: C.CC(O)(C#N)C[S+]1[BH2-]C1
Barrier: 437 kJ/mol
Reaction energy: 36 kJ/mol

Reactant: CC(C)(C)[SiH2]CO
Product: C[SiH](O)C(C)(C)C
Barrier: 254 kJ/mol
Reaction energy: -219 kJ/mol

Reactant: CC(C)(C)[SiH2]CO
Product: CC(C)(C)[SiH]1CO1.[H][H]
Barrier: 258 kJ/mol
Reaction energy: 80 kJ/mol

Reactant: CC(C)(C)[SiH2]CO
Product: CC(C)(C)C[SiH2]O
Barrier: 268 kJ/mol
Reaction energy: -179 kJ/mol

Reactant: CC(C)(C)[SiH2]CO
Product: C1O[SiH2]1.CC(C)C
Barrier: 281 kJ/mol
Reaction energy: 59 kJ/mol

Reactant: CC(C)(C)[SiH2]CO
Product: C=[SiH]C(C)(C)C.O
Barrier: 288 kJ/mol
Reaction energy: 100 kJ/mol

Reactant: CC(C)(C)[SiH2]CO
Product: CC(C)(C)[SiH2]C=O.[H][H]
Barrier: 391 kJ/mol
Reaction energy: 118 kJ/mol

Reactant: CC1=NCCCC(O)(S)O1
Product: CC(=O)NCCCC(O)=S
Barrier: 128 kJ/mol
Reaction energy: -88 kJ/mol

Reactant: CC1=NCCCC(O)(S)O1
Product: CC(=O)NCCCC(=O)S
Barrier: 134 kJ/mol
Reaction energy: -98 kJ/mol

Reactant: CC1=NCCCC(O)(S)O1
Product: C/C(O)=N/CCCC(O)=S
Barrier: 145 kJ/mol
Reaction energy: -25 kJ/mol

Reactant: CC1=NCCCC(O)(S)O1
Product: C/C(O)=N/CCCC(=O)S
Barrier: 167 kJ/mol
Reaction energy: -36 kJ/mol

Reactant: CC1=NCCCC(O)(S)O1
Product: CC1=NCCCC(=S)O1.O
Barrier: 183 kJ/mol
Reaction energy: 48 kJ/mol

Reactant: CC1=NCCCC(O)(S)O1
Product: C=C1NCCCC(O)(S)O1
Barrier: 279 kJ/mol
Reaction energy: 37 kJ/mol

Reactant: C=CC(S)(S)Br.O[C@@H]1C[C@H](O)C1
Product: O[C@H](C[C@@H]1C[C@H](O)C1)C(S)(S)Br
Barrier: 352 kJ/mol
Reaction energy: -114 kJ/mol